Calculated reactions (electronic energies, gas phase; relative to separate molecules; closed-shell steps only; from a machine-learned potential)

**C=CN(C)C(=O)CO**
1. CC1OCC(=O)N1C; barrier 249 ± 2 kJ/mol
2. C/N=C/CC(=O)CO; barrier 266 ± 2 kJ/mol
3. C=CNC.O=C1CO1; barrier 277 ± 2 kJ/mol
4. C/C=[N+](C)\C([O-])=C/O; barrier 287 ± 2 kJ/mol
5. [CH-]=C[NH+](C)C(=O)CO; barrier 388 ± 2 kJ/mol
6. CC/C=N/C(=O)CO; barrier 408 ± 2 kJ/mol
7. C=CN(C)C=O.C=O; barrier 420 ± 2 kJ/mol

**Cc1nnc[nH]1.OC1=C(F)C1O**
1. C[C@H]1NC=NN1[C@]1(F)C(=O)[C@@H]1O; barrier 183 ± 4 kJ/mol

**C#CC/C(O)=C/N=O**
1. C=C=C.O=C=CN=O; barrier 212 ± 2 kJ/mol
2. C=C/C=C(/O)C#[N+][O-]; barrier 294 ± 2 kJ/mol
3. C#CCC(O)=C=NO; barrier 294 ± 2 kJ/mol
4. C#C/C=C(O)\C=N\O; barrier 340 ± 3 kJ/mol

**C=C1C[C@H](Cl)[C@H](C)NN1**
1. CC(=N)CC(Cl)C(C)=N; barrier 226 ± 3 kJ/mol
2. C[C@@H]1NCC(=N)C[C@@H]1Cl; barrier 239 ± 9 kJ/mol
3. C=C1C=CC(C)NN1.Cl; barrier 249 ± 3 kJ/mol
4. CC1=NN[C@@H](C)[C@@H](Cl)C1; barrier 249 ± 3 kJ/mol
5. C=CC(Cl)CC(=C)NN; barrier 331 ± 3 kJ/mol